Addition, calculated (gas phase, electronic energies; relative to separate molecules; closed-shell steps only; machine-learned potential)

(barrier, reaction energy; eV)
- COc1ccc(C2CO2)cc1.F → COC1=C[C@H](F)[C@@H]([C@H]2CO2)C=C1: 2.60 ± 0.04, 0.82 ± 0.04
- C=CC1CO1.c1c[nH]cn1 → c1cn(CCC2CO2)cn1: 2.36 ± 0.03, -0.93 ± 0.03
- C=CC(=C)C.CC(=O)C1CO1 → C=CC(C)(C)[C@H]1O[C@H]1C(C)=O: 2.55 ± 0.09, -0.87 ± 0.02
- CS.c1coc(C2CO2)c1 → SC[C@]1([C@H]2CO2)C=CCO1: 2.73 ± 0.03, -0.22 ± 0.03
- C=P.CC#CC1CO1 → C=C=C(PC)C1CO1: 0.69 ± 0.02, -1.37 ± 0.02
- C=[N+](C)[O-].FCC1CO1 → CN(O)C[C@H]1O[C@@H]1CF: 1.84 ± 0.03, -1.04 ± 0.03
- C1=CCC=C1.c1ccc(OC2CO2)cc1 → C1=CC([C@H]2C=CC=C[C@@H]2O[C@@H]2CO2)C=C1: 2.32 ± 0.03, 0.53 ± 0.03
- C1=NSCS1.Cc1nnc[nH]1 → C[C@H]1N=N[C@H](C2=NSCS2)N1: 2.47 ± 0.03, 0.32 ± 0.03
- CC#CC1CO1.c1cc[nH]c1 → C/C(=C\[C@H]1CO1)[C@@H]1C=CN=C1: 2.22 ± 0.03, -0.77 ± 0.03
- O.c1coc(C2CO2)c1 → O[C@]1([C@@H]2CO2)CC=CO1: 2.61 ± 0.02, -0.09 ± 0.02